Computed activation energies (gas phase, electronic energies; from a machine-learned potential, ±0.6 kcal/mol)

reactant: F[C@@]1(Br)C[C@@H]2C[C@@H]2N1
product: Br.FC1=N[C@H]2C[C@H]2C1
barrier: 19.5 kcal/mol

reactant: F[C@@]1(Br)C[C@@H]2C[C@@H]2N1
product: Br.FC1=C[C@@H]2C[C@@H]2N1
barrier: 26.4 kcal/mol

reactant: F[C@@]1(Br)C[C@@H]2C[C@@H]2N1
product: BrC1=N[C@H]2C[C@H]2C1.F
barrier: 47.6 kcal/mol

reactant: F[C@@]1(Br)C[C@@H]2C[C@@H]2N1
product: BrC1=C[C@@H]2C[C@@H]2N1.F
barrier: 48.3 kcal/mol

reactant: F[C@@]1(Br)C[C@@H]2C[C@@H]2N1
product: F[C@H]1N[C@H]2C[C@H]2[C@H]1Br
barrier: 66.3 kcal/mol

reactant: F[C@@]1(Br)C[C@@H]2C[C@@H]2N1
product: F[C@@]1(Br)C[C@@H]2[CH-][C@@H]2[NH2+]1
barrier: 77.4 kcal/mol